Calculated relative energies of isomers, kcal/mol (gas phase, no zero-point energy; best shapes found)

COc1ccc(NC(N)=O)cc1  0.0
COc1ccc(NC(=N)O)cc1  14.0 ± 0.8
COC1=CC/C(=N/C(N)=O)C=C1  26.7 ± 0.8
COC1=CC=C2N=C(N)OC2C1  30.6 ± 0.8
COC1=CC/C(=[NH+]\C(=N)[O-])C=C1  50.6 ± 0.8

C/C=C(C)/C=C/F  0.0
C=C1[C@H](C)C[C@H]1F  8.2 ± 0.5
C[C@@H]1[C@H]2[C@@H](F)[C@]21C  22.5 ± 0.5

C=C(C)NC(=O)NC(=O)O  0.0
C=C(C)N/C(O)=N\C(=O)O  14.8 ± 0.7
C=C(C)[NH2+]C(=O)/N=C(\[O-])O  31.5 ± 0.7

C/C=N\[C@@H](C)[C@@H](O)C(=O)Br  0.0
CCNC(C)C(=O)C(=O)Br  2.7 ± 0.7
C/C=N\C(C)/C(O)=C(\O)Br  15.7 ± 0.7
C=CN1[C@@H](C)[C@]1(O)[C@@H](O)Br  26.8 ± 0.7

CN(C)NC(=O)Nc1ccc(F)cc1  0.0
CN(C)NC(=O)/N=C1\C=CC(F)=CC1  27.8 ± 1.0
CN(C)/N=C(\[O-])[NH2+]c1ccc(F)cc1  32.3 ± 1.0

CC1CNCN(C)C1  0.0
CCC1CNCN1C  4.9 ± 0.6
C=NCC(CC)NC  15.6 ± 0.6
C=NCN(C)CCC  20.2 ± 0.6
C[CH-]C1CNC[NH+]1C  74.7 ± 0.6